Computed reactions and their energies (electronic energies, gas phase; products apart; closed-shell steps only; ±0.8 kcal/mol)

reaction, reaction energy (kcal/mol)
CSOC(=O)CC(=O)O >> C=C(O)OSC.O=C=O  16.7
CSOC(=O)CC(=O)O >> C=S.O=C(O)CC(=O)O  7.0
CSOC(=O)CC(=O)O >> CSO/C(O)=C/C(=O)O  8.5
CSOC(=O)CC(=O)O >> CSOC(=O)C=C(O)O  7.4
CNCC1=CCC(=S)SC1C >> CNCC1=CC=C(S)SC1C  1.6
CNCC1=CCC(=S)SC1C >> C=C/C(=C\CC(=S)S)CNC  20.8
CNCC1=CCC(=S)SC1C >> C=C1CCC(=S)SC1C.C=N  17.5
CNCC1=CCC(=S)SC1C >> CNC/C(=C/CC=S)C(C)=S  25.4
C=C(C)O[C@](P)(CC)[C@@H](C)F >> CC(C)=O.CCC(=P)C(C)F  -4.2
C=C(C)O[C@](P)(CC)[C@@H](C)F >> C/C=C(/P)C(C)F.CC(C)=O  -3.3
C=C(C)O[C@](P)(CC)[C@@H](C)F >> CC(C)=O.CC/C(P)=C(\C)F  -4.7
C=C(C)O[C@](P)(CC)[C@@H](C)F >> C/C=C(/P)C(C)F.C=C(C)O  7.7
C=C(C)O[C@](P)(CC)[C@@H](C)F >> C=C=C.CC[C@](O)(P)[C@@H](C)F  27.8
C=C(C)O[C@](P)(CC)[C@@H](C)F >> C[C@@H](F)[C@@]1(P)CCC(C)(C)O1  -24.6
C=C(C)O[C@](P)(CC)[C@@H](C)F >> CC/C(P)=C\F.CCC(C)=O  -0.2
NCC1COC/C(=C(/O)Cl)O1 >> Cl.NCC1COCC(=C=O)O1  19.9
NCC1COC/C(=C(/O)Cl)O1 >> C=C(O[C@H](C=O)CN)[C@H](O)Cl  1.6